Computed barriers and reaction energies (gas phase, electronic energies; products apart; closed-shell steps only; from a machine-learned potential, ±0.7 kcal/mol)

reactant: C=NC(CCC)([BH:1]O)[C:2](=S)[NH2:3]
product: C=NC(CCC)([B:1](O)[NH2:3])[CH:2]=S
bonds: broken B1–H4, C2–N3; formed B1–N3, C2–H4
barrier: 52 kcal/mol
reaction energy: -16 kcal/mol

reactant: CCC[C:3](C([NH2:5])=[S:6])([N:2]=[CH2:1])[BH:4]O
product: CCC[CH:3]1C(=[NH:5])[S:6][CH2:1][N:2]1[BH:4]O
bonds: broken C3–B4, N5–H7; formed C1–S6, N2–B4, C3–H7
barrier: 60 kcal/mol
reaction energy: -30 kcal/mol

reactant: CCC[C:2](BO)(N=[CH2:1])[C:3](=S)[NH2:4]
product: CCC/[C:2](BO)=N/[CH3:1].S=[C:3]=[NH:4]
bonds: broken C2–C3, N4–H5; formed C1–H5
barrier: 62 kcal/mol
reaction energy: 22 kcal/mol


reactant: CCC1(CBr)NC[O:1][C:2]1=[NH:3]
product: CCC(CBr)(NC[OH:1])[C:2]#[N:3]
bonds: broken O1–C2, N3–H4; formed O1–H4
barrier: 72 kcal/mol
reaction energy: 9 kcal/mol

reactant: CCC1(CBr)N[CH2:1][O:2][C:3]1=N
product: CCC(CBr)(N[CH:1]=[O:2])[CH:3]=N
bonds: broken C1–H4, O2–C3; formed C3–H4
barrier: 91 kcal/mol
reaction energy: -1 kcal/mol

reactant: CCC1([CH2:1]Br)C(=N)OC[NH:2]1
product: CCC1([CH-:1]Br)C(=N)OC[NH2+:2]1
bonds: broken C1–H3; formed N2–H3
barrier: 94 kcal/mol
reaction energy: 70 kcal/mol

reactant: CC[C:1]1(CBr)NCO[C:2]1=[NH:3]
product: CC[CH:1](CBr)NCO[C:2]#[N:3]
bonds: broken C1–C2, N3–H4; formed C1–H4
barrier: 106 kcal/mol
reaction energy: 20 kcal/mol